Computed reactions, easiest found (gas phase, no zero-point energy; reactants and products apart; closed-shell steps only; from a machine-learned potential)

Reactions of C[SiH2]C1COC(CN)=C(C)C1

| product | barrier (eV) | reaction energy (eV) | kind |
|---|---|---|---|
| C=C(CC(C)C(=O)CN)[SiH2]C | 2.74 ± 0.03 | 0.04 ± 0.03 |  |
| C=C1CC([SiH2]C)COC1=C.N | 2.86 ± 0.04 | 0.78 ± 0.03 | loss of ammonia |
| C=N.C[SiH2]C1COC=C(C)C1 | 4.60 ± 0.03 | 1.06 ± 0.03 |  |

Reactions of COC/C(C)=C(\N)CCl

| product | barrier (eV) | reaction energy (eV) | kind |
|---|---|---|---|
| C=C(C)C(=N)CCl.CO | 1.76 ± 0.03 | 0.46 ± 0.03 | loss of methanol |
| C=C(N)C(=C)COC.Cl | 2.01 ± 0.03 | 0.75 ± 0.03 | loss of hydrogen chloride |
| C=C(C)C(N)CCl.C=O | 2.22 ± 0.03 | 0.64 ± 0.03 | loss of formaldehyde |
| CC(C)(CO)C(=N)CCl | 3.28 ± 0.03 | -0.69 ± 0.03 |  |

Reactions of C/N=C1\CCOCC1(C)SC

| product | barrier (eV) | reaction energy (eV) | kind |
|---|---|---|---|
| C=S.CNC1=C(C)COCC1 | 1.83 ± 0.03 | 1.37 ± 0.03 |  |
| C=C/C(=N\C)C(C)(CO)SC | 3.21 ± 0.03 | 0.46 ± 0.03 |  |
| CC/C(=N\C)C(C)(C=O)SC | 4.03 ± 0.09 | 0.07 ± 0.03 |  |
| C/N=C1\[C@H](C)OC[C@]1(C)SC | 4.72 ± 0.03 | 0.01 ± 0.03 |  |

Reactions of C=CC1(N)CNCC(=C)O1

| product | barrier (eV) | reaction energy (eV) | kind |
|---|---|---|---|
| C=CC(=N)CNCC(C)=O | 1.44 ± 0.03 | -0.18 ± 0.03 |  |
| N/C1=C\CCC(=O)CNC1 | 1.80 ± 0.03 | -0.32 ± 0.03 | [3,3] sigmatropic shift |
| C=C/C(N)=C/NCC(C)=O | 2.04 ± 0.03 | -0.28 ± 0.03 |  |
| C=CC(=N)CNCC(=C)O | 2.19 ± 0.03 | 0.36 ± 0.03 |  |
| C[C@H]1CC2=CNC[C@]1(N)O2 | 2.87 ± 0.03 | 0.33 ± 0.03 |  |
| C=C1CNC[C@]2(N[C@@H]2C)O1 | 3.37 ± 0.03 | 0.50 ± 0.03 |  |
| C=C[C@]1(N)CN2C[C@@]2(C)O1 | 3.44 ± 0.03 | 0.43 ± 0.03 |  |
| C=C[C@]1(N)CN2C[C@]2(C)O1 | 3.64 ± 0.03 | 0.42 ± 0.03 |  |

Reactions of CCN(C)C1CN=N1

| product | barrier (eV) | reaction energy (eV) | kind |
|---|---|---|---|
| C=N/N=C/N(C)CC | 0.98 ± 0.02 | -0.96 ± 0.03 | ring opening |
| C=CN(C)CC.N#N | 1.00 ± 0.09 | -2.64 ± 0.02 | retro-[2+2] cycloaddition |
| C=N/N=C\N(C)CC | 1.56 ± 0.02 | -0.72 ± 0.03 | ring opening |
| C1=NNC1.C=NCC | 2.45 ± 0.02 | 0.86 ± 0.02 |  |
| C=C.CNC1CN=N1 | 3.12 ± 0.02 | 0.90 ± 0.02 | loss of ethylene |

Reactions of CCC(O)C#N.N=C=C=C=NO

| product | barrier (eV) | reaction energy (eV) | kind |
|---|---|---|---|
| CCC(O)C(=N)C(=C=NO)C#N | 0.55 ± 0.04 | -1.60 ± 0.04 | addition |
| CCC(O)=C=NC(=N)C=C=NO | 1.65 ± 0.04 | -0.36 ± 0.04 | addition |

Reactions of CCC(=S)C(=O)OC(Br)CN

| product | barrier (eV) | reaction energy (eV) | kind |
|---|---|---|---|
| CCC(=S)[C@]1(O)NC[C@H](Br)O1 | 1.68 ± 0.03 | 0.12 ± 0.03 |  |
| CC/C(S)=C(/[O-])OC(Br)C=[NH2+] | 2.92 ± 0.09 | 1.70 ± 0.10 | [1,6] hydrogen shift |
| C/C=C(\S)C(=O)OC(Br)CN | 2.93 ± 0.03 | -0.12 ± 0.03 | [1,3] hydrogen shift |

Reactions of CCC[C@H](F)[C@H](C)CF

| product | barrier (eV) | reaction energy (eV) | kind |
|---|---|---|---|
| C=C(C)C(F)CCC.F | 2.73 ± 0.03 | 0.48 ± 0.03 | loss of hydrogen fluoride |

Reactions of O=CC(=O)Cl.O=CC1CCC1

| product | barrier (eV) | reaction energy (eV) | kind |
|---|---|---|---|
| O=C(Cl)C(O)OC=C1CCC1 | 1.18 ± 0.03 | -0.27 ± 0.03 | addition |

Reactions of CO[C@H]1O[C@H]2CNN12

| product | barrier (eV) | reaction energy (eV) | kind |
|---|---|---|---|
| CO/C=N\NCC=O | 1.14 ± 0.03 | -1.46 ± 0.02 |  |
| C1=NNC1.COC=O | 1.58 ± 0.03 | -0.71 ± 0.02 | retro-[2+2] cycloaddition |

Reactions of NCCC(O)F.O=CSC=S

| product | barrier (eV) | reaction energy (eV) | kind |
|---|---|---|---|
| O=CNCCC(O)F.S=CS | 0.88 ± 0.04 | -0.54 ± 0.03 |  |
| NCC[C@H](F)O[C@@H](S)SC=O | 1.57 ± 0.03 | -0.32 ± 0.03 | addition |
| NCCC(F)OC=S.O=CS | 2.06 ± 0.03 | 0.10 ± 0.03 |  |

Reactions of CC1=C(N(C)C)SNC1C

| product | barrier (eV) | reaction energy (eV) | kind |
|---|---|---|---|
| C[C@H]1N[C@@]1(C)C(=S)N(C)C | 2.51 ± 0.09 | -0.11 ± 0.03 | [1,3] shift of a group |
| CC1=C(N(C)C)[SH+]N[C-]1C | 2.65 ± 0.03 | 2.05 ± 0.03 | hydrogen shift |